N=CCCCl with 5 partners: lowest calculated barriers found (electronic energies, gas phase; relative to separate molecules; closed-shell steps only; ±0.02 eV)

barrier and reaction energy in eV
formic acid → NC(CCCl)OC=O   0.30   -0.68
ozone → ClCCC1NOOO1   0.53   -1.17
phosphaethene → CPN/C=C/CCl   0.92   -1.38
phenol → O[C@@]12C=C[C@@H](C=C1)[C@H](CCCl)N2   1.67   0.49
hydrazine → NNC(N)CCCl   1.90   -0.78